C#CCC(=O)F with 14 partners: lowest calculated barriers found (gas phase, no zero-point energy; reactants and products apart; ±0.7 kcal/mol)

barrier and reaction energy in kcal/mol
methylborane → C#CCC(F)OBC   5.8   -48.5
ozone → O=C(F)CC1=COOO1   8.0   -63.9
nitrone → CN1CC=C(CC(=O)F)O1   10.8   -48.6
N,N-dimethylvinylamine → C#C/C=C(/F)OC(C)N(C)C   18.4   1.0
hydrazine → C#CCC(=O)NN.F   19.0   -15.9
cyclopentadiene → O=C(F)CC1=C[C@@H]2C=C[C@H]1C2   21.0   -35.5
1,3-butadiene → O=C(F)CC1=CCC=CC1   23.5   -62.0
acetic acid → CC(=O)O/C=C/CC(=O)F   32.7   -28.9
pyridine → O=C(F)CC1=C[C@@H]2C=C[C@H]1N=C2   33.2   -15.2
hydrogen chloride → C#CCC(=O)Cl.F   34.0   3.0
aniline → NC1=C[C@@H]2C=C[C@H]1C=C2CC(=O)F   37.9   -8.3
methanethiol → C#CCC(O)(F)SC   38.6   -4.7
hydrogen fluoride → C#CCC(O)(F)F   38.6   -6.6
imidazole → O=C(F)C=C=CC1CNC=N1   42.4   -7.2